Computed reactions and barriers (gas phase, electronic energies; products apart, ions in contact; closed-shell steps only)

reactant: C=C[CH+:1][CH:2]=O
product: C=C[CH2:1][C:2]#[O+]
bonds: broken C2-H3; formed C1-H3
barrier: 0.69 ± 0.01 eV
reaction energy: -1.44 ± 0.01 eV

reactant: O=[CH:2][CH+]C=[CH2:1]
product: [O+]#[C:2]/C=C\[CH3:1]
bonds: broken C2-H3; formed C1-H3
barrier: 0.73 ± 0.01 eV
reaction energy: -1.86 ± 0.01 eV

reactant: C([CH+:3][CH:2]=[CH2:1])=[O:4]
product: C1=[O+:4][C@H:2]2[CH2:1][C@@H:3]12
bonds: formed C1-C3, C2-O4
barrier: 1.60 ± 0.01 eV
reaction energy: 0.17 ± 0.01 eV

reactant: C([CH+:3][CH:2]=[CH2:1])=[O:4]
product: C1=[O+:4][C:3]12[CH2:1][CH2:2]2
bonds: broken C3-H5; formed C1-C3, C2-H5, C3-O4
barrier: 1.98 ± 0.01 eV
reaction energy: 1.12 ± 0.01 eV

reactant: C=C[CH+:1][CH:2]=O
product: C=C[CH2+:1].[O+]#[C-:2]
bonds: broken C1-C2, C2-H3; formed C1-H3
barrier: 2.71 ± 0.01 eV
reaction energy: -0.38 ± 0.01 eV


reactant: Clc1ccc([CH+:3][CH:2]=[CH2:1])cc1
product: Clc1ccc([C+:3]2[CH2:1][CH2:2]2)cc1
bonds: broken C3-H4; formed C1-C3, C2-H4
barrier: 4.21 ± 0.09 eV
reaction energy: 0.90 ± 0.03 eV


reactant: CCC(Cl)C1=N[CH2:1][CH2:2]1
product: CCC(Cl)C(N=[CH2:1])=[CH2:2]
bonds: broken C1-C2
barrier: 1.60 ± 0.02 eV
reaction energy: -0.05 ± 0.02 eV

reactant: Cl[CH:3](C1=[N:4]CC1)[CH2:2][CH3:1]
product: Cl/[CH:3]=C1\CC[NH:4]1.[CH2:1]=[CH2:2]
bonds: broken C1-H5, C2-C3; formed N4-H5
barrier: 2.60 ± 0.03 eV
reaction energy: 1.45 ± 0.02 eV

reactant: CC[CH:1](C1=N[CH2:3]C1)[Cl:2]
product: CC/[CH:1]=C1\C[CH:3]=N1.[ClH:2]
bonds: broken C1-Cl2, C3-H4; formed Cl2-H4
barrier: 2.72 ± 0.03 eV
reaction energy: 0.91 ± 0.02 eV

reactant: CC[CH:1](C1=N[CH2:3]C1)[Cl:2]
product: CC/[CH:1]=C1/C[CH:3]=N1.[ClH:2]
bonds: broken C1-Cl2, C3-H4; formed Cl2-H4
barrier: 2.75 ± 0.03 eV
reaction energy: 0.90 ± 0.02 eV

reactant: CC[CH:1](Cl)C1=[N:2]CC1
product: CC/[C:1](Cl)=C1/CC[NH:2]1
bonds: broken C1-H3; formed N2-H3
barrier: 3.23 ± 0.02 eV
reaction energy: 0.16 ± 0.02 eV


reactant: CCN(C(=O)C#[N:2])[OH:1]
product: CCN(C(=O)C#[NH+:2])[O-:1]
bonds: broken O1-H3; formed N2-H3
barrier: 2.63 ± 0.09 eV
reaction energy: 2.25 ± 0.09 eV

reactant: N#CC([N:3](O)[CH2:2][CH3:1])=[O:4]
product: N#C/C(=[N:3]/O)[OH:4].[CH2:1]=[CH2:2]
bonds: broken C1-H5, C2-N3; formed O4-H5
barrier: 2.67 ± 0.02 eV
reaction energy: 1.23 ± 0.02 eV

reactant: C[CH2:1][N:2](C(=O)C#N)[OH:3]
product: C/[CH:1]=[N:2]/C(=O)C#N.[OH2:3]
bonds: broken C1-H4, N2-O3; formed O3-H4
barrier: 3.07 ± 0.03 eV
reaction energy: -0.63 ± 0.02 eV

reactant: CC[N:1]([OH:2])[C:3](=O)[C:4]#N
product: CC[N:1]([C:3](=O)[OH:2])[C:4]#N
bonds: broken N1-O2, C3-C4; formed N1-C4, O2-C3
barrier: 3.78 ± 0.03 eV
reaction energy: -2.01 ± 0.02 eV